Calculated reactions, lowest barriers found (gas phase, no zero-point energy; reactants and products apart; closed-shell steps only; machine-learned potential)

product, barrier, reaction energy (kcal/mol)

Reactions of C=N[C@@]1(C)C[C@@H](C)C(=C)[C@@H]1C
C=C1C(C)=C(C)CC1C.C=N	64.7 ± 0.8	12.7 ± 0.8

* * *

Reactions of CCC1=CCCN=C1C
CCC1=C(C)N=CCC1	46.1 ± 0.6	1.5 ± 0.6
CCC1=C(C)NCC=C1	50.5 ± 0.6	4.4 ± 0.6
C=C1NCCC=C1CC	65.2 ± 0.6	3.9 ± 0.6
CC[C@@H]1[C@H]2CC=N[C@@]12C	68.4 ± 0.7	10.9 ± 0.6

* * *

Reactions of C=CS(=O)(=O)CCS
O=S1(O)=CCSCC1	41.1 ± 0.6	26.3 ± 0.6
CC1SCCS1(=O)=O	51.5 ± 2.1	-21.3 ± 0.6
C=CS1(=O)(O)CCS1	55.2 ± 0.6	45.3 ± 0.6
C=C=S(=O)(O)CCS	66.0 ± 0.6	57.3 ± 0.6
C=CS(=O)(O)=CCS	67.5 ± 0.6	46.8 ± 0.6
C=CS(=O)(=O)C=C.S	70.7 ± 0.6	23.1 ± 0.6

* * *

Reactions of B[C@@H]1O[C@@H]1F.FC1=CCCC1
F[C@H]1CCC[C@@H]1B[C@@H]1O[C@@H]1F	-8.9 ± 0.8	-31.9 ± 0.8

* * *

Reactions of C=Cn1nccn1.N=C(F)CF
F/C=C(\F)NCCn1nccn1	46.3 ± 0.9	-5.1 ± 0.8
C=CN1N=CC(N/C(F)=C\F)N1	55.3 ± 0.8	35.3 ± 0.8

* * *

Reactions of CC1CCSCS1
C=CCCSCS	73.3 ± 0.5	22.8 ± 0.5
C/C=C/CSCS	73.9 ± 2.1	20.6 ± 0.5
C=CC(C)SCS	77.6 ± 2.1	19.2 ± 0.5
C=S.CC1CCS1	81.8 ± 2.1	44.0 ± 0.5
C[C@@H]1SCS[C@@H]1C	92.1 ± 0.5	0.3 ± 0.5
C1CCSCSC1	97.1 ± 0.5	6.0 ± 0.5